[R]CC(=O)OC(C)=O with hydrogen cyanide (addition): computed barriers against R (electronic energies, gas phase; relative to separate molecules; lowest routes found; machine-learned potential, ±4 kJ/mol)

R = trifluoromethyl: C#N.CC(=O)OC(=O)CC(F)(F)F → CC(=O)O/C(=C/C(F)(F)F)OC=N

| R | barrier (kJ/mol) | reaction energy (kJ/mol) |
|---|---|---|
| formyl | 153 | +42 |
| chloro | 177 | +51 |
| carbamoyl | 170 | +53 |
| trifluoromethyl | 173 | +60 |
| methoxymethyl | 187 | +54 |
| hydroxymethyl | 186 | +61 |
| dimethylamino | 190 | +55 |
| 2-oxopropyl | 190 | +57 |